Calculated reactions (gas phase, electronic energies; relative to separate molecules; closed-shell steps only; from a machine-learned potential)

C=C(CN)C(F)CC

| product | barrier (kcal/mol) |
|---|---|
| C=C(/C=C/C)CN.F | 61.6 ± 0.6 |
| C/C(=C/F)CN.C=C | 62.0 ± 0.6 |
| C=C(/C=C\C)CN.F | 62.2 ± 0.6 |
| C/C(=C\F)CN.C=C | 62.8 ± 0.6 |
| CC[C@H](F)[C@@H]1C[C@@H]1N | 74.0 ± 0.6 |
| CC[C@H](F)[C@@]1(C)CN1 | 74.3 ± 0.6 |
| C=CC(F)CC.C=N | 79.2 ± 2.1 |

C/C=N\CON.NC(=O)N=O

| product | barrier (kcal/mol) |
|---|---|
| CC(NCON)OC(=N)N=O | 10.6 ± 2.1 |

C/N=C1/CC(S)N(C)C1

| product | barrier (kcal/mol) |
|---|---|
| C/N=C1/CC([S-])[NH+](C)C1 | 30.8 ± 0.6 |
| CN[C@]12C[C@H](S1)N(C)C2 | 36.2 ± 0.6 |
| C/N=C1/C=CN(C)C1.S | 39.8 ± 0.6 |
| CNC1=CC(S)N(C)C1 | 75.7 ± 0.6 |
| C/N=C(/C)CN(C)C=S | 78.9 ± 0.7 |

C=C=C(O/C(C)=C\Cl)N(C)N

| product | barrier (kcal/mol) |
|---|---|
| CC(=O)C(Cl)CC#CN(C)N | 32.8 ± 0.8 |
| C=C=C1OC(C)(CCl)NN1C | 55.5 ± 0.8 |
| C=C(N)/C(=N/C)O/C(C)=C\Cl | 61.5 ± 0.8 |

C=NP(C)CC.FC1(F)CC1Cl

| product | barrier (kcal/mol) |
|---|---|
| CCP(C)NCC1(Cl)CC1(F)F | 52.3 ± 0.8 |

C=C1CCN(C)C(C)C1

| product | barrier (kcal/mol) |
|---|---|
| C=CCC(=C)CCNC | 71.0 ± 0.6 |